Computed activation energies (gas phase, no zero-point energy; closed-shell steps only; ±0.5 kcal/mol)

reaction, barrier (kcal/mol)
CO/C(C)=C/CO>>C=CC(=C)OC.O,63
CO/C(C)=C/CO>>C=CC(C)(O)OC,63
CO/C(C)=C/CO>>CC(=O)C(C)CO,75
CO/C(C)=C/CO>>C=C=C(C)OC.O,78
CO/C(C)=C/CO>>CO[C@H](C)[C@H]1CO1,81